Substituent effects on [R]C(C)=N with ammonia (addition), calculated (gas phase, no zero-point energy; relative to separate molecules; lowest routes found; machine-learned potential)

R = cyclobutyl: CC(=N)C1CCC1.N → CC(N)(N)C1CCC1

R,barrier / kcal/mol,reaction energy / kcal/mol
cyano,45.1 ± 0.4,-12.8 ± 0.4
methoxycarbonyl,45.8 ± 0.6,-12.4 ± 0.6
isopropyl,46.8 ± 0.5,-10.4 ± 0.5
acetoxy,45.9 ± 0.6,-15.5 ± 0.6
H,45.4 ± 0.3,-12.6 ± 0.3
2-thienyl,48.5 ± 0.6,-8.4 ± 0.6
methoxymethyl,42.8 ± 0.5,-12.6 ± 0.5
cyclobutyl,46.2 ± 0.6,-10.9 ± 0.6
dimethylphosphino,44.8 ± 0.5,-10.7 ± 0.5